Hydrogen shift, carried by another molecule, calculated (gas phase, no zero-point energy; relative to the pair in contact; products in contact)

barrier, reaction energy in kJ/mol
C=CC(=O)CCC(=O)O.C=[NH2+]>>C=CC(=[OH+])CCC(=O)O.C=N  101 ± 3  70 ± 3
C=CC(=O)CCCl.[Cl-]>>C=C=C(O)CCCl.[Cl-]  200 ± 2  82 ± 2
C=CC(=O)CC(=O)O.[Br-]>>C=CC(=O)C=C(O)O.[Br-]  140 ± 3  66 ± 3
C=CC(=O)CC(C)=O.[Cl-]>>C=CC(=O)/C=C(/C)O.[Cl-]  114 ± 3  32 ± 3
CC(=O)/C=C\C(F)F.[Br-]>>CC(=O)CC=C(F)F.[Br-]  206 ± 3  16 ± 3
COC(=O)/C=C/C(C)=O.[Cl-]>>C=[O+][C-](O)/C=C/C(C)=O.[Cl-]  207 ± 9  154 ± 9